Calculated reactions (electronic energies, gas phase; ±0.5 kcal/mol)

reactant: C=C(P)OC(C)=O
product: C=C=P.CC(=O)O
barrier: 42 kcal/mol

reactant: C=C(P)OC(C)=O
product: CC(=O)CC(=O)P
barrier: 52 kcal/mol

reactant: C=C(P)OC(C)=O
product: C#CP.CC(=O)O
barrier: 56 kcal/mol

reactant: C=C(P)OC(C)=O
product: C=C1OC(C)(O)P1
barrier: 59 kcal/mol

reactant: C=C(P)OC(C)=O
product: CC1(O)CC(=P)O1
barrier: 60 kcal/mol

reactant: C=C(P)OC(C)=O
product: C=C=O.CC(=O)P
barrier: 62 kcal/mol

reactant: C=C(P)OC(C)=O
product: C=C1OC(C)OP1
barrier: 70 kcal/mol

reactant: C=C(P)OC(C)=O
product: C=C(O)OC(=C)P
barrier: 77 kcal/mol